N#C/C=C\CF with 12 partners: lowest calculated barriers found (gas phase, electronic energies; relative to separate molecules; closed-shell steps only; ±0.02 eV)

- formaldehyde oxide → FC/C=C\C1=NCOO1 (barrier -0.12 eV, reaction energy -2.45 eV)
- ozone → N#C[C@@H]1OOO[C@@H]1CF (barrier 0.31 eV, reaction energy -2.12 eV)
- formonitrile oxide → N#C[C@@H]1C=NO[C@@H]1CF (barrier 0.54 eV, reaction energy -1.77 eV)
- cyclopentadiene → N#C[C@@H]1[C@H](CF)[C@H]2C=C[C@@H]1C2 (barrier 0.60 eV, reaction energy -1.28 eV)
- phosphaethene → N#CC(/C=C/F)CP (barrier 1.06 eV, reaction energy -1.03 eV)
- hydrogen bromide → N=C(Br)/C=C\CF (barrier 1.25 eV, reaction energy -0.25 eV)
- methylamine → CNC(CF)CC#N (barrier 1.61 eV, reaction energy -0.88 eV)
- hydrazine → N#CCC(CF)NN (barrier 1.65 eV, reaction energy -0.93 eV)
- hydroxylamine → N#CCC(CF)NO (barrier 1.72 eV, reaction energy -1.02 eV)
- hydrogen chloride → N=C=CC(Cl)CF (barrier 1.84 eV, reaction energy 0.32 eV)
- hydrogen fluoride → N=C(F)/C=C\CF (barrier 2.05 eV, reaction energy -0.21 eV)
- trimethylphosphine → CP(C)CC(C=C=N)CF (barrier 3.61 eV, reaction energy 0.12 eV)